Computed reactions and their energies (gas phase, electronic energies; reactants and products apart; ±0.3 kcal/mol)

reaction, reaction energy (kcal/mol)
CC=N.F>>CC(N)F  -17.0
CC=N.F>>CC(=N)F.[H][H]  +10.7
CC=N.F>>C.N=CF  +1.9